Easiest reactions found, calculated (electronic energies, gas phase; relative to separate molecules; from a machine-learned potential, ±0.9 kcal/mol)

# C=CN/N=C\O.CC1=C(O)NO1
  C[C@@H](N/N=C\O)[C@@]1(C)ONC1=O   ΔE = -54.6 kcal/mol   barrier 10.4 kcal/mol